Lowest calculated barriers found (gas phase, electronic energies; products apart; closed-shell steps only; from a machine-learned potential)

reactant: C=C1NC(C)(N)NSC1=O
product: C=C(N)C(=O)S/N=C(/C)N
barrier: 1.80 ± 0.03 eV
reaction energy: -0.12 ± 0.03 eV

reactant: C=C1NC(C)(N)NSC1=O
product: CC(=N)C(=O)S/N=C(\C)N
barrier: 1.82 ± 0.03 eV
reaction energy: -0.10 ± 0.03 eV

reactant: C=C1NC(C)(N)NSC1=O
product: C=C(N)C(=O)SNC(C)=N
barrier: 2.14 ± 0.03 eV
reaction energy: -0.02 ± 0.03 eV

reactant: C=C1NC(C)(N)NSC1=O
product: C=C1N=C(C)NSC1=O.N
barrier: 2.36 ± 0.03 eV
reaction energy: +0.44 ± 0.03 eV

reactant: C=C1NC(C)(N)NSC1=O
product: C=C(N)NSC(=O)C(C)=N
barrier: 2.42 ± 0.03 eV
reaction energy: +0.45 ± 0.03 eV

reactant: C=C1NC(C)(N)NSC1=O
product: C=C(NC(C)=N)C(=O)SN
barrier: 2.77 ± 0.03 eV
reaction energy: +0.06 ± 0.03 eV

reactant: C=C1NC(C)(N)NSC1=O
product: CC(=N)NSC(=O)C(C)=N
barrier: 2.87 ± 0.03 eV
reaction energy: -0.05 ± 0.03 eV

reactant: C=C1NC(C)(N)NSC1=O
product: CC1=NC(C)(N)NSC1=O
barrier: 2.97 ± 0.03 eV
reaction energy: -0.23 ± 0.03 eV

reactant: C=N/C(C)=C\C1CC1(C)C
product: C=NC(=C)/C=C/CC(C)C
barrier: 3.42 ± 0.03 eV
reaction energy: -0.28 ± 0.03 eV

reactant: C=N/C(C)=C\C1CC1(C)C
product: CC1=NCC2(C1)CC2(C)C
barrier: 3.58 ± 0.09 eV
reaction energy: -0.98 ± 0.03 eV